CC(=O)NC=O with 6 partners: lowest computed barriers found (gas phase, no zero-point energy; reactants and products apart; closed-shell steps only; ±0.6 kcal/mol)

| partner | products | barrier (kcal/mol) | reaction energy (kcal/mol) |
|---|---|---|---|
| methylamine | CNC(O)NC(C)=O | 30.7 | -8.9 |
| hydroxylamine | CC(N)=O.O=CNO | 29.9 | -3.0 |
| trimethylamine | CN(C)CC(C)(O)NC=O | 85.5 | -7.8 |
| isoprene | C=CC(=C)CC(C)(O)NC=O | 43.0 | -3.6 |
| ammonia | CC(=O)/N=C/O.N | 22.7 | 13.9 |
| hydrazoic acid | CC(O)(N=[N+]=[N-])NC=O | 28.8 | -2.0 |